Lowest calculated barriers found (gas phase, no zero-point energy; products apart; closed-shell steps only; machine-learned potential, ±0.02 eV)

reaction, barrier, reaction energy (eV)
CCCC(C)CNO -> CCCC(C)C=N.O | 2.66 | -1.14
CCCC(C)CNO -> CCCC(C)NCO | 3.70 | -1.26
CCCC(C)CNO -> C=NO.CCCCC | 4.41 | +0.53